Calculated reactions, lowest barriers found (gas phase, electronic energies; relative to separate molecules; products apart, ions in contact; closed-shell steps only; from a machine-learned potential)

From CC(C)C/C=C\S
1. CC(C)/C=C\C=S.[H][H]; ΔE +132 ± 2 kJ/mol   activation energy 261 ± 2 kJ/mol
2. C=CC.C=CCS; ΔE +113 ± 2 kJ/mol   activation energy 261 ± 2 kJ/mol
3. C=CC=S.CCC; ΔE +87 ± 2 kJ/mol   activation energy 272 ± 2 kJ/mol
4. C[C@H]1C[C@H](CS)C1; ΔE +21 ± 2 kJ/mol   activation energy 418 ± 2 kJ/mol

---

From C=C[N+](=O)[O-].[SiH4]
1. C/C=[N+](/[O-])O[SiH3]; ΔE -177 ± 2 kJ/mol   activation energy 129 ± 2 kJ/mol
2. C=CN(O)O[SiH3]; ΔE -132 ± 2 kJ/mol   activation energy 155 ± 2 kJ/mol
3. [O-]/[N+](O)=C/C[SiH3]; ΔE -85 ± 2 kJ/mol   activation energy 174 ± 2 kJ/mol
4. CC([SiH3])[N+](=O)[O-]; ΔE -135 ± 2 kJ/mol   activation energy 188 ± 2 kJ/mol
5. C=C[NH+]([O-])O[SiH3]; ΔE -66 ± 2 kJ/mol   activation energy 203 ± 2 kJ/mol
6. C/C=[N+](\[O-])O[SiH3]; ΔE -184 ± 2 kJ/mol   activation energy 211 ± 2 kJ/mol

---

From C=C[N+](=O)[O-].[N-]=[N+]=N
1. O=[N+]([O-])C1CN=NN1; ΔE -114 ± 2 kJ/mol   activation energy 80 ± 2 kJ/mol
2. CC(N=[N+]=[N-])[N+](=O)[O-]; ΔE -92 ± 2 kJ/mol   activation energy 120 ± 2 kJ/mol
3. C=C[N+](=O)O.[N-]=[N+]=[N-]; ΔE +123 ± 3 kJ/mol   activation energy 142 ± 2 kJ/mol

---

From CCC1C=CN(/C=C/F)C1=O
1. CC/C(C=O)=C/C=N/C=C/F; ΔE +103 ± 3 kJ/mol   activation energy 215 ± 3 kJ/mol
2. CCC1=C([O-])[N+](/C=C/F)=CC1; ΔE +132 ± 3 kJ/mol   activation energy 220 ± 3 kJ/mol
3. C=C.O=C1C=CCN1/C=C/F; ΔE +106 ± 3 kJ/mol   activation energy 242 ± 3 kJ/mol

---

From C=CC(CC)OC=S
1. CC/C=C/CSC=O; ΔE -46 ± 2 kJ/mol   activation energy 130 ± 2 kJ/mol
2. CC/C=C\CSC=O; ΔE -40 ± 2 kJ/mol   activation energy 146 ± 2 kJ/mol
3. C/C=C/CC.O=C=S; ΔE -93 ± 2 kJ/mol   activation energy 166 ± 2 kJ/mol
4. C=C/C=C/C.O=CS; ΔE +45 ± 2 kJ/mol   activation energy 173 ± 2 kJ/mol
5. C=CC(CC)SC=O; ΔE -41 ± 2 kJ/mol   activation energy 174 ± 2 kJ/mol
6. C=C=CCC.O=CS; ΔE +108 ± 2 kJ/mol   activation energy 222 ± 2 kJ/mol

---

From OC/N=C(/F)Br.PC(S)/C=C\Br
1. O/C=N/[C@@](F)(Br)[C@H](Br)C[C@H](P)S; ΔE -157 ± 4 kJ/mol   activation energy 152 ± 4 kJ/mol
2. O/C=N/[C@@](F)(Br)[C@H](CBr)[C@@H](P)S; ΔE -136 ± 4 kJ/mol   activation energy 156 ± 4 kJ/mol
3. OCN[C@@](F)(Br)S[C@H](P)/C=C\Br; ΔE -77 ± 4 kJ/mol   activation energy 166 ± 4 kJ/mol
4. FC1=NC[OH+][C@@H]([C@H](P)S)[C@H]1Br.[Br-]; ΔE +42 ± 4 kJ/mol   activation energy 225 ± 4 kJ/mol
5. F/C(Br)=N/CO[C@@H](Br)C[C@@H](P)S; ΔE -77 ± 4 kJ/mol   activation energy 243 ± 4 kJ/mol
6. OCN(P)[C@@](F)(Br)[C@H](Br)/C=C/S; ΔE -93 ± 4 kJ/mol   activation energy 251 ± 4 kJ/mol

---

From O=C1CC(O)=C=N1
1. C=C(O)C#N.[C-]#[O+]; ΔE -217 ± 9 kJ/mol   activation energy 46 ± 9 kJ/mol
2. O=C1C=NC(=O)C1; ΔE -283 ± 9 kJ/mol   activation energy 55 ± 9 kJ/mol

---

From CC1(C)NC(=O)P1
1. CC(C)=N.O=C=P; ΔE +97 ± 2 kJ/mol   activation energy 163 ± 2 kJ/mol
2. CC(C)=P.N=C=O; ΔE +62 ± 2 kJ/mol   activation energy 205 ± 2 kJ/mol
3. CC1(C)N=C(O)P1; ΔE +58 ± 2 kJ/mol   activation energy 241 ± 2 kJ/mol
4. CC(C)(N)P=C=O; ΔE +34 ± 2 kJ/mol   activation energy 250 ± 2 kJ/mol
5. CC1(C)NC(O)=P1; ΔE +70 ± 2 kJ/mol   activation energy 286 ± 2 kJ/mol